Computed barriers and reaction energies (gas phase, electronic energies; products apart; closed-shell steps only)

CC1([O:1][CH2:2][SH:3])CCS1>>CC1([OH:1])CCS1.[CH2:2]=[S:3]
broken O1-C2, S3-H4; formed O1-H4
energy change +15.8 ± 0.6 kcal/mol, barrier 40.3 ± 0.6 kcal/mol

SCO[C:2]1([CH3:1])CC[S:3]1>>SCO[C:2](CC[SH:3])=[CH2:1]
broken C1-H4, C2-S3; formed S3-H4
energy change +2.1 ± 0.6 kcal/mol, barrier 44.6 ± 0.6 kcal/mol

C[C:1]1(OCS)[CH2:2][CH2:3][S:4]1>>C[C:1](OCS)=[S:4].[CH2:2]=[CH2:3]
broken C1-C2, C3-S4
energy change +12.8 ± 0.6 kcal/mol, barrier 64.8 ± 0.6 kcal/mol

C[C@@H:1]1C(=[C:2]=O)C[C@H]2[CH2:3][N:4]21>>C/[CH:1]=C(\CC1[CH:3]=[N:4]1)[CH:2]=O
broken C1-N4, C3-H5; formed C2-H5
energy change +19.9 ± 0.6 kcal/mol, barrier 64.2 ± 0.6 kcal/mol

C[C@@H:1]1C(=C=O)C[C@H]2[CH2:2][N:3]21>>C[C:1]1=[N:3]C([CH3:2])CC1=C=O
broken C1-H4, C2-N3; formed C2-H4
energy change -26.4 ± 0.6 kcal/mol, barrier 66.0 ± 2.1 kcal/mol

C[C@@H:1]1[C:2](=C=O)[CH2:3][C@H:4]2C[N:5]12>>C/[CH:1]=[N:5]/C[CH2:4][CH:3]=[C:2]=C=O
broken C1-C2, C3-H6, C4-N5; formed C4-H6
energy change +14.3 ± 0.6 kcal/mol, barrier 79.4 ± 0.7 kcal/mol

O=C=[C:3]1C[C@H]2CN2[C@@H:2]1[CH3:1]>>O=C=[C:3]1CC2CN2[CH2:2][CH2:1]1
broken C1-H4, C2-C3; formed C1-C3, C2-H4
energy change +5.5 ± 0.6 kcal/mol, barrier 105.4 ± 0.7 kcal/mol

CO[C:1](C)([OH:2])[N:3](C)CN>>CO[C:1](C)=[O:2].C[NH:3]CN
broken C1-N3, O2-H4; formed N3-H4
energy change -0.8 ± 0.6 kcal/mol, barrier 34.7 ± 0.6 kcal/mol

CN(CN)[C:2](O)([O:1]C)[CH3:3]>>CN(CN)[C:2](O)=[CH2:3].C[OH:1]
broken O1-C2, C3-H4; formed O1-H4
energy change +21.1 ± 0.6 kcal/mol, barrier 69.6 ± 0.6 kcal/mol

CO[C:1](O)([CH3:2])[N:3](C)CN>>CO[C:1](O)=[CH2:2].C[NH:3]CN
broken C1-N3, C2-H4; formed N3-H4
energy change +25.2 ± 0.6 kcal/mol, barrier 74.8 ± 0.6 kcal/mol